Lowest calculated barriers found (electronic energies, gas phase; products apart; from a machine-learned potential, ±3 kJ/mol)

Reactant: C#C[C@H](C(C)=O)[C@]1(O)CS1
Product: C#CC(C(C)=O)C(=O)CS
Barrier: 137 kJ/mol
Reaction energy: -22 kJ/mol

Reactant: C#C[C@H](C(C)=O)[C@]1(O)CS1
Product: C[C@H]1OC=C=C1[C@]1(O)CS1
Barrier: 257 kJ/mol
Reaction energy: 134 kJ/mol

Reactant: C#C[C@H](C(C)=O)[C@]1(O)CS1
Product: C#C/C(=C(\C)O)C1(O)CS1
Barrier: 268 kJ/mol
Reaction energy: 14 kJ/mol

Reactant: C#C[C@H](C(C)=O)[C@]1(O)CS1
Product: C=C=CC1(O)CS1.C=C=O
Barrier: 293 kJ/mol
Reaction energy: 116 kJ/mol